Ring closure (ring of 5), calculated barrier (gas phase, electronic energies; closed-shell steps only)

(barrier; kJ/mol)
- C/C=C(/NO)NC(=C=O)CC → C/C=C1\NC(CC)=C([O-])[NH+]1O: 17 ± 3
- O=NC(=C=NO)C#CF → O[N+]#CC1=C=C(F)O[N-]1: 58 ± 3
- O=C(/C=C(\[O-])Cc1ccncc1)CO → O=C(CO)[C@@H]1C(=O)CC2=C[CH-]N=C[C@@H]21: 217 ± 5
- CC(Cl)=C=NC#CBr → CC1(Cl)C#[N+][C-]=C1Br: 266 ± 9